Isomers, calculated energies in kcal/mol (gas phase, electronic energies; best shapes found)

isomer,energy
FCCc1ccncc1,0.0
FCC=C1C=CNC=C1,19.3 ± 0.6
FC1C=NC=CC12CC2,39.1 ± 0.6

isomer,energy
CCCO/C(C)=C/CNC=O,0.0
C=CC(C)(OC=N)OCCC,18.6 ± 0.8
C=CC(C)(OCCC)ON=C,52.7 ± 0.8

isomer,energy
C=NOC(=O)CC(F)(F)F,0.0
C=NO/C(O)=C/C(F)(F)F,19.5 ± 0.7
C=NO/C(O)=C\C(F)(F)F,19.6 ± 0.7

isomer,energy
C=C/C=N/OC(=O)CCC(C)=O,0.0
CC(=O)CCC(=O)C/C=C/N=O,20.0 ± 0.8
C=CC(N=O)C(=O)CCC(C)=O,27.2 ± 0.8

isomer,energy
Cc1ccc(O/N=C/CC#N)o1,0.0
CC#CCC(=O)O/N=C/CC#N,14.7 ± 0.8
CC1=C=CC(=O)ONC1CC#N,21.4 ± 0.8
CC#CCC(=O)O/N=C/C1C=N1,55.6 ± 0.8
CC1=C=CC(O/N=C/CC#N)O1,64.5 ± 0.8

isomer,energy
C=C=C=C1BC(=O)OC=C1,0.0
CC#CC1=C=CO[BH-]1C#[O+],30.1 ± 0.7
CC#CC1=C=COC(=O)B1,39.1 ± 0.7
CC1=C=C2BC(=O)OC=C12,62.1 ± 2.2